Computed activation energies (gas phase, no zero-point energy; relative to separate molecules; closed-shell steps only)

reaction, barrier (kcal/mol)
CN.COC(=O)OCCO -> CNC(=O)OC.OCCO | 36 ± 1
CN.COC(=O)OCCO -> CNC.O=C(O)OCCO | 58 ± 1
CCC1(SPN)CCNO1 -> CCC(=S)CCNOPN | 42 ± 1
CCC1(SPN)CCNO1 -> CCC1=CCNO1.NPS | 44 ± 1
CCC1(SPN)CCNO1 -> CCC1(S)CCNO1.N=P | 65 ± 1
CCC1(SPN)CCNO1 -> C=NOC(C)(CC)SPN | 91 ± 2
CN/C=N/C(C)N -> C/N=C/NC(C)N | 48 ± 1
CN/C=N/C(C)N -> C/C=N/C=N\C.N | 71 ± 1
CN/C=N/C(C)N -> CC(N)N(C)C=N | 75 ± 1
CN/C=N/C(C)N -> C=N.[CH]NC(C)N | 89 ± 1
CN(O)C(N)N(C)N=C=C=O -> C/N=N/C=C=O.CN(O)C=N | 28 ± 1
CN(O)C(N)N(C)N=C=C=O -> C=NC(N)N(C)O.N#CC=O | 35 ± 1
CN(O)C(N)N(C)N=C=C=O -> C/N=C(\N)N(C)O.N#CC=O | 35 ± 1
CN(O)C(N)N(C)N=C=C=O -> C/N=C(/N)N(C)O.N#CC=O | 39 ± 1
CN(O)C(N)N(C)N=C=C=O -> C=NC(N)N(C)N=C=C=O.O | 65 ± 1
CN(O)C(N)N(C)N=C=C=O -> CN(C=N)N=C=C=O.CNO | 77 ± 1